Isomers by computed energy, kcal/mol (gas phase, no zero-point energy; best shapes found; ±0.6 kcal/mol)

CCSC/C(Br)=N/CS < CCS/C=C(\Br)NCS < CCSC/C(Br)=[NH+]/C[S-]
0.0, 9.7, 28.8

O=CCN1CCC(=O)C1 < CN1CCC(=O)C1C=O < O=C1CCN(/C=C\O)C1 < O=C[C@H]1N2CC[C@@]1(O)C2 < O/C=C1/N2CCC1(O)C2 < O[C@@H]1O[C@]23CCN(C2)[C@H]13
0.0, 3.0, 6.4, 23.3, 36.6, 67.6

[O-]CC(Br)C1CCC1 < OC[C-](Br)C1CCC1 < [CH2-][C@H]1CCOC[C@H]1Br < [CH2-]C[C@H]1COC[C@@H]1Br < OC[C@H](Br)[C@@H]1[CH-]CC1
0.0, 16.8, 23.1, 26.1, 31.0

CP(C)C(Br)C[O-] < CP(C)[C-](Br)CO < [CH2-]P(C)C(Br)CO < CP(C)OC[CH-]Br
0.0, 6.0, 8.1, 13.6

N=C1COCC1N < N#CCOCCN < NCC1N[C]CO1 < [C]1COCCNN1
0.0, 3.1, 32.2, 61.6

C[C@H]1[C@@H](C)C(=O)C(=S)[C@@H]1C < C=CC(C)C(=S)/C(O)=C/C < C=C[C@@H](C)[C@@H](C)C(=O)C=S < C=C[C@H](C)[C@@H](C)C(S)=C=O < C=C[C@@H](C)[C@@H](C)C(O)=C=S
0.0, 19.6, 22.7, 24.6, 40.1

CC1=C(C)CC(C)(F)P(N)C1 < C/C(CP=N)=C(\C)CC(C)F < CC(C)=C(C)CC(C)(F)P=N
0.0, 24.9, 28.2

O=C1[C@H]2CS[C@@H]1C2 < O=C1C=CC1CS < C=CCSC=C=O < O=CC1C=[S+][CH-]C1 < O[C@]12[C]SC[C@H]1C2
0.0, 10.4, 10.9, 28.9, 44.0

C=C1CC(C)CO[SiH2]S1 < CC(=S)[C@H]1[SiH2]OC[C@H]1C < C=C(S)[C@H]1[SiH2]OC[C@H]1C < C=C(C)C([SiH2]O)C(=C)S < C/C=C/O[SiH2]/C=C(\C)S < C=CCO[SiH2]/C=C(/C)S < C/C(S)=C\C(C)C[O+]=[SiH-]
0.0, 14.7, 20.9, 22.1, 29.4, 33.1, 50.6

CC1CC(/N=C\F)=CO1 < C#CN(CF)CC(C)=O < C=C(C)OC=C=NCF
0.0, 30.3, 37.3